Computed barriers and reaction energies (gas phase, electronic energies; products apart; closed-shell steps only)

reactant: CC/[CH:1]=[C:2](\C[OH:3])C(C)C
product: CC[CH2:1][C:2]1(C(C)C)C[O:3]1
bonds: broken O3-H4; formed C1-H4, C2-O3
barrier: 67.3 ± 0.4 kcal/mol
reaction energy: 6.7 ± 0.4 kcal/mol

reactant: CC(C)/C(=C/[CH2:1]C)[CH2:2][OH:3]
product: CC(C)C(/C=[CH:1]/C)=[CH2:2].[OH2:3]
bonds: broken C1-H4, C2-O3; formed O3-H4
barrier: 67.8 ± 0.4 kcal/mol
reaction energy: 5.8 ± 0.4 kcal/mol

reactant: CC/[CH:1]=[C:2](/C(C)C)[CH2:3][OH:4]
product: CC[CH2:1][CH:2](C(C)C)[CH:3]=[O:4]
bonds: broken C3-H5, O4-H6; formed C1-H6, C2-H5
barrier: 68.6 ± 0.4 kcal/mol
reaction energy: -11.9 ± 0.4 kcal/mol

reactant: CC(C)/C(=C/[CH2:1]C)[CH2:2][OH:3]
product: CC(C)C(/C=[CH:1]\C)=[CH2:2].[OH2:3]
bonds: broken C1-H4, C2-O3; formed O3-H4
barrier: 72.8 ± 0.4 kcal/mol
reaction energy: 8.5 ± 0.4 kcal/mol

reactant: CC(C)/[C:3](CO)=[CH:2]/C[CH3:1]
product: CC(C)[CH:3](CO)[CH:2]1C[CH2:1]1
bonds: broken C1-H4; formed C1-C2, C3-H4
barrier: 86.0 ± 2.0 kcal/mol
reaction energy: 7.2 ± 0.4 kcal/mol

reactant: CC/C=[C:1](/C(C)C)[CH2:2][OH:3]
product: CC/C=[CH:1]/C(C)C.[CH2:2]=[O:3]
bonds: broken C1-C2, O3-H4; formed C1-H4
barrier: 86.3 ± 0.4 kcal/mol
reaction energy: 17.9 ± 0.4 kcal/mol

reactant: C/C=C(/CC)C(=[O:1])[O:2][CH2:3][CH3:4]
product: C/C=C(/CC)C([OH:1])=[O:2].[CH2:3]=[CH2:4]
bonds: broken O2-C3, C4-H5; formed O1-H5
barrier: 53.2 ± 0.4 kcal/mol
reaction energy: 17.6 ± 0.4 kcal/mol

reactant: CC/C(=C/[CH3:1])[C:2](=O)[O:3]CC
product: CCC(C=[CH2:1])=[C:2]=O.CC[OH:3]
bonds: broken C1-H4, C2-O3; formed O3-H4
barrier: 60.0 ± 0.4 kcal/mol
reaction energy: 39.5 ± 0.4 kcal/mol

reactant: CCOC(/C(CC)=[CH:1]\C)=[O:2]
product: CCOC1=C(CC)[CH:1](C)[O:2]1
bonds: formed C1-O2
barrier: 62.7 ± 0.4 kcal/mol
reaction energy: 38.0 ± 0.4 kcal/mol

reactant: CC/C(=[CH:1]/C)[C:2](=O)[O:3][CH2:4]C
product: CCC([CH2:1]C)=[C:2]=O.C[CH:4]=[O:3]
bonds: broken C2-O3, C4-H5; formed C1-H5
barrier: 65.9 ± 0.4 kcal/mol
reaction energy: 30.5 ± 0.4 kcal/mol

reactant: C/C=C(/CC)[C:1](=[O:2])[O:3][CH2:4]C
product: C/C=C(/CC)[C:1][OH:2].C[CH:4]=[O:3]
bonds: broken C1-O3, C4-H5; formed O2-H5
barrier: 98.5 ± 0.4 kcal/mol
reaction energy: 83.0 ± 0.4 kcal/mol

reactant: CC[CH:1]([CH2:2]C(C)=[O:3])[NH:4]C
product: CC(=[CH2:2])[OH:3].CC/[CH:1]=[N:4]/C
bonds: broken C1-C2, N4-H5; formed O3-H5
barrier: 38.6 ± 0.6 kcal/mol
reaction energy: 25.3 ± 0.6 kcal/mol

reactant: CC[CH:1](NC)[CH2:2][C:3](C)=O
product: CC[C:1](NC)=[CH2:2].C[CH:3]=O
bonds: broken C1-H4, C2-C3; formed C3-H4
barrier: 62.1 ± 0.7 kcal/mol
reaction energy: 22.1 ± 0.6 kcal/mol

reactant: CC[CH:1](NC)[CH2:2]C(C)=[O:3]
product: CC[CH:1](NC)[O:3]C(C)=[CH2:2]
bonds: broken C1-C2; formed C1-O3
barrier: 63.6 ± 0.6 kcal/mol
reaction energy: 11.9 ± 0.6 kcal/mol

reactant: CNC(C[CH3:1])C[C:2](C)=[O:3]
product: CN[C@@H]1C[CH2:1][C@@:2](C)([OH:3])C1
bonds: broken C1-H4; formed C1-C2, O3-H4
barrier: 78.9 ± 0.7 kcal/mol
reaction energy: -2.3 ± 0.6 kcal/mol

reactant: CC[CH:1](NC)[CH2:2][C:3](=O)[CH3:4]
product: CC[C:1](NC)=[CH2:2].[CH4:4].[O+]#[C-:3]
bonds: broken C1-H5, C2-C3, C3-C4; formed C4-H5
barrier: 94.5 ± 0.6 kcal/mol
reaction energy: 19.6 ± 0.6 kcal/mol

reactant: CC/[C:1](C[C:2]#[N:3])=C(/C)[SH:4]
product: CC[C:1]1(C(C)=[S:4])C[C:2]1=[NH:3]
bonds: broken S4-H5; formed C1-C2, N3-H5
barrier: 52.0 ± 0.6 kcal/mol
reaction energy: 32.4 ± 0.6 kcal/mol

reactant: CC/[C:1](CC#N)=C(/C)[SH:2]
product: CC[CH:1](CC#N)C(C)=[S:2]
bonds: broken S2-H3; formed C1-H3
barrier: 54.1 ± 0.6 kcal/mol
reaction energy: -3.8 ± 0.6 kcal/mol

reactant: C/C(=C(\CC#N)[CH2:2][CH3:1])[SH:3]
product: CC(C(CC#N)=[CH2:2])=[S:3].[CH4:1]
bonds: broken C1-C2, S3-H4; formed C1-H4
barrier: 65.9 ± 0.7 kcal/mol
reaction energy: 14.0 ± 0.6 kcal/mol

reactant: C/C(S)=[C:2](/[CH2:1]C)[CH2:3]C#[N:4]
product: C(=[CH2:3])=[NH:4].CC(S)=[C:2]=[CH:1]C
bonds: broken C1-H5, C2-C3; formed N4-H5
barrier: 84.5 ± 0.6 kcal/mol
reaction energy: 60.9 ± 0.6 kcal/mol

reactant: CC/C(C[C:1]#[N:2])=C(\S)[CH3:3]
product: CCC1=C(S)[CH2:3][C:1](=[NH:2])C1
bonds: broken C3-H4; formed C1-C3, N2-H4
barrier: 91.5 ± 0.7 kcal/mol
reaction energy: -2.1 ± 0.6 kcal/mol

reactant: CC/C(CC#N)=[C:1](/[CH3:2])[SH:3]
product: CCC(CC#N)=[C:1]=[S:3].[CH4:2]
bonds: broken C1-C2, S3-H4; formed C2-H4
barrier: 99.3 ± 0.6 kcal/mol
reaction energy: 22.5 ± 0.6 kcal/mol

reactant: C/C=C(/[CH:1](C)C)[N:2](C)C
product: C/C=C(/[C-:1](C)C)[NH+:2](C)C
bonds: broken C1-H3; formed N2-H3
barrier: 69.9 ± 0.6 kcal/mol
reaction energy: 59.9 ± 0.6 kcal/mol

reactant: CC(C)/C(=[CH:1]/C)[N:2](C)[CH3:3]
product: CC(C)C([CH:1](C)[CH3:3])=[N:2]C
bonds: broken N2-C3; formed C1-C3
barrier: 84.9 ± 0.6 kcal/mol
reaction energy: -12.8 ± 0.6 kcal/mol

reactant: CN(C)/[C:2](=[CH:1]\C)[CH:3](C)C
product: CN(C)[C:2]#[C:1]C.C[CH2:3]C
bonds: broken C1-H4, C2-C3; formed C3-H4
barrier: 121.6 ± 0.6 kcal/mol
reaction energy: 35.3 ± 0.6 kcal/mol

reactant: CC[N:1](C[CH:3]=C=[NH:4])[OH:2]
product: CC[NH+:1](C[CH2:3]C#[N:4])[O-:2]
bonds: broken O2-H5, N4-H6; formed N1-H6, C3-H5
barrier: 34.5 ± 0.6 kcal/mol
reaction energy: -11.8 ± 0.6 kcal/mol

reactant: CCN(C[CH:2]=C=N)[OH:1]
product: CCN(C[CH2:2]C#[NH+])[O-:1]
bonds: broken O1-H3; formed C2-H3
barrier: 47.7 ± 0.7 kcal/mol
reaction energy: 32.2 ± 2.1 kcal/mol

reactant: CCN(CC=[C:2]=N)[OH:1]
product: CC[N+](C/C=[CH:2]/[NH-])=[O:1]
bonds: broken O1-H3; formed C2-H3
barrier: 48.1 ± 0.7 kcal/mol
reaction energy: 21.3 ± 2.1 kcal/mol

reactant: C[CH2:1][N:2](CC=C=N)[OH:3]
product: C/[CH:1]=[N:2]/CC=C=N.[OH2:3]
bonds: broken C1-H4, N2-O3; formed O3-H4
barrier: 59.8 ± 0.6 kcal/mol
reaction energy: -24.1 ± 0.6 kcal/mol

reactant: CC[N:1]([OH:2])[CH2:3]C=C=N
product: CC/[N:1]=[CH:3]/C=C=N.[OH2:2]
bonds: broken N1-O2, C3-H4; formed O2-H4
barrier: 61.5 ± 0.6 kcal/mol
reaction energy: -28.5 ± 0.6 kcal/mol

reactant: CC[N:1]([OH:2])[CH2:3]C=C=N
product: CC/[N:1]=[CH:3]\C=C=N.[OH2:2]
bonds: broken N1-O2, C3-H4; formed O2-H4
barrier: 61.9 ± 0.6 kcal/mol
reaction energy: -26.0 ± 0.6 kcal/mol